Easiest reactions found, calculated (gas phase, no zero-point energy; products apart; closed-shell steps only)

Start: C/N=C1\CCC1[SiH2]Cl
- C=C.CN=C=C[SiH2]Cl: ΔE +25 ± 1 kcal/mol   activation energy 63 ± 1 kcal/mol
- CNC1=C([SiH2]Cl)CC1: ΔE +2 ± 1 kcal/mol   activation energy 70 ± 1 kcal/mol
- C/N=C\[C@@H]1C[C@@H]1[SiH2]Cl: ΔE +8 ± 1 kcal/mol   activation energy 79 ± 2 kcal/mol
- C=NC1=CCC1.[SiH3]Cl: ΔE +38 ± 1 kcal/mol   activation energy 83 ± 1 kcal/mol